Calculated reaction energies (gas phase, no zero-point energy; relative to separate molecules; from a machine-learned potential, ±0.8 kcal/mol)

Start: CCNC=N.CSC1=C(Br)N1

| product | reaction energy (kcal/mol) |
|---|---|
| CCN[C@H](N)[C@]1(Br)N=C1SC | -54.6 |